Computed reactant, transition state and product (electronic energies, gas phase; ±0.7 kcal/mol)

CS(=O)C(=O)C(=O)[N+](=O)[O-] → CS(=O)C(=O)C(=O)ON=O ([1,2] shift of a group)

13
reactant, positions in Å
O -1.783 0.928 -0.018
C -0.804 0.279 0.173
C 0.008 0.350 1.489
O 0.569 1.282 1.933
S 0.064 -0.828 -1.017
C 0.302 0.490 -2.221
O 1.347 -1.051 -0.306
N -0.109 -0.968 2.257
O -0.909 -1.744 1.745
O 0.543 -1.120 3.259
H 0.902 1.280 -1.774
H -0.680 0.852 -2.519
H 0.819 0.049 -3.069

13
transition state, 31.0 kcal/mol above the reactant
O -1.633 0.923 -0.231
C -0.662 0.367 0.175
C -0.296 0.397 1.657
O 0.037 1.223 2.399
S 0.564 -0.598 -0.831
C 0.409 0.492 -2.249
O 1.868 -0.355 -0.183
N -0.120 -1.340 2.067
O -1.360 -0.987 2.232
O 0.301 -2.382 2.454
H 0.767 1.481 -1.974
H -0.635 0.516 -2.554
H 1.029 0.061 -3.030

13
product, -15.0 kcal/mol relative to the reactant
O -2.035 0.732 -0.143
C -0.987 0.194 0.053
C -0.255 0.144 1.397
O 0.321 1.097 1.836
S -0.036 -0.686 -1.281
C 0.149 0.819 -2.253
O 1.278 -1.023 -0.692
N 0.893 -1.338 2.960
O -0.360 -1.072 1.929
O 0.738 -2.343 3.449
H 0.742 1.532 -1.683
H -0.843 1.207 -2.473
H 0.664 0.536 -3.167

Changing bonds at start, saddle and product (Å; atoms numbered as listed): C3–N8 1.53, 1.79, 2.44; C3–O9 2.30, 1.84, 1.33